Calculated relative energies of isomers, kJ/mol (gas phase, no zero-point energy; best shapes found; machine-learned potential, ±2 kJ/mol)

CCCC1(C)SCCN1C  0
CCCC1CSCCN1C  5
C=C(CCC)N(C)CCS  63

---

C=C(F)C(N)O  0
C[C@@]1(F)O[C@@H]1N  3
C[C@@]1(F)N[C@H]1O  39
N[C@@H]1C[C@]1(O)F  42

---

CC(C)/[N+](=C/O)[SiH2][O-]  0
CC(C)N1O[SiH2]C1O  218
CC(C)/[N+]([O-])=C(\O)[SiH3]  303
CC(C)/[N+](=C/O)O[SiH2-]  355

---

N=C1[SiH2]O/C(=C/Cl)C1(N)O  0
NC1=C(NO)[SiH2]O/C1=C/Cl  101
N=C1/C(=C\Cl)O[SiH2]C1NO  141
Nc1c(CCl)o[siH]c1NO  177